Calculated barriers (gas phase, no zero-point energy; closed-shell steps only; ±0.8 kcal/mol)

Reactions of OCCSCOc1ccccc1

| product | barrier (kcal/mol) |
|---|---|
| C=CSCOc1ccccc1.O | 70 |